Loss of methylamine, calculated barrier and reaction energy (electronic energies, gas phase; products apart; closed-shell steps only; from a machine-learned potential, ±0.6 kcal/mol)

(barrier, reaction energy; kcal/mol)
CNC1(O)C=C(N)ON1>>CN.Nc1cc(=O)[nH]o1  33  -6
CO/C(CCN)=C(\O)NS>>C=C(OC)/C(O)=N/S.CN  69  11
CNC(O)(CS)OC>>CN.COC(=O)CS  38  2
CCC(NC)NCS>>CC/C=N/CS.CN  50  13
CNC1(N)CCNC1>>CN.N=C1CCNC1  54  15
CC(=S)C(O)(F)CN>>CC(=S)C(=O)F.CN  93  16
C=C(N)C(C)OCN>>C=C(N)C(C)=O.CN  65  5